Isomers, calculated energies in kJ/mol (gas phase, electronic energies; best shapes found)

CS(=O)COC(=S)CC(F)F < CS(=O)CO/C(S)=C/C(F)F < [CH2-][S+]1COC(S)(CC(F)F)O1 < C[S+](O)[CH-]OC(=S)CC(F)F ≈ [CH2-][S+](O)COC(=S)CC(F)F < C[S+](O)CO/C([S-])=C\C(F)F < C[S+]1[CH-]OC(S)(CC(F)F)O1
0, 57 ± 3, 96 ± 3, 114 ± 3, 114 ± 3, 125 ± 3, 229 ± 3

CCC1(F)CNSN1 < CCC(N)(F)/C=N\S ≈ CCC(N)(F)/C=N/S < CCC(N)(F)CN=S
0, 10 ± 9, 10 ± 9, 84 ± 9